Easiest computed reactions found for O=C=CCc1ccncc1, by partner (gas phase, no zero-point energy; relative to separate molecules; ±0.9 kcal/mol)

| partner | products | barrier (kcal/mol) | reaction energy (kcal/mol) |
|---|---|---|---|
| nitrone | CN1CO/C(=C\Cc2ccncc2)O1 | 3.4 | -23.8 |
| hydrazoic acid | O=C1NN=NC1Cc1ccncc1 | 22.8 | -41.1 |
| ammonia | N/C(O)=C\Cc1ccncc1 | 24.6 | -16.2 |
| boron trifluoride | F[B-](F)(F)OC1=CCC2=CC=[N+]=CC21 | 27.6 | 24.6 |
| 1-methoxybutadiene | CO[C@@H]1C=CC[C@@H](Cc2ccncc2)C1=O | 33.1 | -44.2 |
| hydrogen cyanide | N=CC(=O)/C=C/c1ccncc1 | 38.0 | -15.6 |